Calculated reactions, lowest barriers found (gas phase, no zero-point energy; products apart; closed-shell steps only)

product, reaction energy, barrier (kcal/mol)

ClCC1C=CNC=C1
C=C1C=CNC=C1.Cl	7 ± 1	55 ± 1  (loss of hydrogen chloride)
ClC[C@H]1[C@H]2C=NC[C@H]21	12 ± 1	72 ± 1
CCl.c1ccncc1	-5 ± 1	78 ± 1  (loss of chloromethane)


CC(C)C1C=CNC=C1
CC(C)[C@H]1[C@H]2C=NC[C@H]21	10 ± 1	72 ± 1
C#C.CC(C)/C=C\C=N	58 ± 1	86 ± 1  (retro-[4+2] cycloaddition)
C[C@H]1CC=C[C@@H]1/C=C\N	5 ± 1	100 ± 1


OB(O)C1C=CNC=C1
OB(O)[C@H]1[C@H]2C=[NH+][CH-][C@H]21	42 ± 1	43 ± 1  (ring closure (ring of 3))
O[B-](O)=C1C=C[NH2+]C=C1	35 ± 1	52 ± 1  (hydrogen shift)
C1=CCNC=C1.O=BO	27 ± 1	54 ± 1
O[B-](O)=C1C=C[NH+]=CC1	18 ± 1	72 ± 2  ([1,2] hydrogen shift)
C#C.N=C/C=C\B(O)O	49 ± 1	76 ± 1  (retro-[4+2] cycloaddition)
OB(O)[C@H]1[C@H]2C=NC[C@H]21	11 ± 1	77 ± 1